Computed reactions, easiest found (electronic energies, gas phase; products apart; closed-shell steps only)

OCC(CO)CO

| product | barrier (eV) | reaction energy (eV) |
|---|---|---|
| C=C(CO)CO.O | 3.05 ± 0.01 | +0.56 ± 0.01 |
| CC1(CO)CO1.O | 3.65 ± 0.02 | +0.79 ± 0.01 |
| O.OCC1COC1 | 3.68 ± 0.01 | +1.08 ± 0.01 |
| O=CC(CO)CO.[H][H] | 3.87 ± 0.01 | +1.11 ± 0.01 |
| CO.O/C=C\CO | 4.03 ± 0.09 | +0.96 ± 0.01 |
| C=O.OCCCO | 4.14 ± 0.01 | +0.88 ± 0.01 |
| O.OC[C@H]1C[C@@H]1O | 4.70 ± 0.01 | +0.87 ± 0.01 |


NCC(CO)CO

| product | barrier (eV) | reaction energy (eV) |
|---|---|---|
| C=C(CO)CO.N | 2.92 ± 0.02 | +0.70 ± 0.02 |
| C=C(CN)CO.O | 3.27 ± 0.02 | +0.50 ± 0.02 |
| NCC(C=O)CO.[H][H] | 4.13 ± 0.02 | +0.97 ± 0.02 |
| C=O.NCCCO | 4.23 ± 0.02 | +0.85 ± 0.02 |
| C=N.OCCCO | 4.79 ± 0.02 | +1.04 ± 0.02 |
| NCCC(O)CO | 4.80 ± 0.02 | -0.11 ± 0.02 |
| CC(N)(CO)CO | 5.14 ± 0.02 | -0.20 ± 0.02 |